Loss of acetaldehyde: 10 computed examples (gas phase, electronic energies; products apart; closed-shell steps only; from a machine-learned potential)

reaction energy, barrier in kcal/mol
- C[C@@H]1O[C@@H]2O[C@@H]2O1 → CC=O.O=CC=O: +2.8 ± 0.3, 25.5 ± 0.3
- C=COC(O)(CC)OC → CC=O.CCC(=O)OC: -12.8 ± 0.4, 26.1 ± 0.4
- C=C(C[C@@H](C)O)[C@H](C)F → C=C(C)C(C)F.CC=O: +14.2 ± 0.6, 44.2 ± 0.6
- C=NNOC(C)F → CC=O.N=NCF: -8.9 ± 0.5, 48.5 ± 0.5
- C=C[C@@H](OCC)[C@@H](O)F → C/C=C/C(O)F.CC=O: +5.0 ± 0.6, 50.5 ± 0.6
- C=COC1CCOCS1 → C1=CSCOC1.CC=O: +7.3 ± 0.6, 51.2 ± 0.6
- C=COC(O)(CC)OC → C/C=C(\O)OC.CC=O: +16.6 ± 0.4, 53.2 ± 0.4
- CC(O)C1=C(Cl)OCC1 → CC=O.ClC1=CCCO1: +16.6 ± 0.6, 74.2 ± 0.6
- CC(=O)[C@@H](C)C[C@@](C)(N)CN → C/C=C/C(C)(N)CN.CC=O: +29.4 ± 0.8, 81.3 ± 0.8
- CCO[C@@H](C)[C@H](C)O → CC=O.CCOCC: +17.6 ± 0.3, 99.9 ± 0.3